[1,3] hydrogen shift: 10 computed examples (gas phase, electronic energies; closed-shell steps only; ±0.6 kcal/mol)

reaction energy in kcal/mol
- CN/C(O)=C/C(N)S → CN/C(O)=C/C([NH3+])[S-]: +11.3
- C=C(C)/N=C/N → C=C(C)NC=N: +0.9
- CC#C[C@@H]1N[C@H]1C(N)=O → CC#C[C@@H]1N[C@H]1C(=N)O: +12.7
- CC1CC(=O)N=C1CCl → CC1CC(=O)N/C1=C/Cl: -5.8
- C/N=C1/N=CC=CC1=N → C/N=C1/N=CC=C=C1N: +40.4
- C/C=N/C(C)(Br)OC → C=CNC(C)(Br)OC: +5.2
- CCC(CCC=O)C(N)=C=O → CCC(C/C=C/O)C(N)=C=O: +9.4
- CCC(CC)OCSC(C)=O → C=C(O)SCOC(CC)CC: +21.7
- NC[C@@H]1N[C@H]1[SiH3] → [NH3+]C[C-]1NC1[SiH3]: +75.7
- C=C(O)C1C=C(N)C1(C)C → C=C(O)C1CC(=N)C1(C)C: -3.9